Isomers by computed energy, kcal/mol (gas phase, electronic energies; best shapes found; ±0.8 kcal/mol)

isomer,energy
O=C(O)PCOc1ccccc1,0.0
O=C(O)P1COC2=CCC=CC21,11.3
OC(O)=PCOc1ccccc1,16.5